Computed reactions, easiest found (gas phase, electronic energies; products in contact; machine-learned potential, ±0.4 kcal/mol)

**O=C([O-])Cc1ccco1**

| product | reaction energy (kcal/mol) | barrier (kcal/mol) | kind |
|---|---|---|---|
| [O-]/C(O)=C\c1ccco1 | 10.2 | 45.7 | [1,3] hydrogen shift |
| C=C=C/C=C\[O-].O=C=O | 38.1 | 48.8 | loss of carbon dioxide |
| O=C1C/C(=C\C=C/[O-])O1 | 31.4 | 50.4 |  |
| O=C1CC2=C[CH-]C(O1)O2 | 58.8 | 61.0 | ring closure (ring of 6) |
| O=C(O)Cc1cc[c-]o1 | 37.4 | 72.8 | hydrogen shift |
| O=C(O)Cc1c[c-]co1 | 44.5 | 82.2 | hydrogen shift |
| [CH-]=COC1=COC(=O)C1 | 75.8 | 89.7 | shift of a group |